Loss of ethanol, calculated reaction energy and barrier (electronic energies, gas phase; products apart; closed-shell steps only; ±2 kJ/mol)

(reaction energy, barrier; kJ/mol)
- CCOC(C)C(=C=N)OCF → C/C=C(\C#N)OCF.CCO: -44, 184
- CCOC(O)Cl → CCO.O=CCl: 47, 194
- CCOC(N)=S → CCO.N=C=S: 89, 229
- CCON(CBr)COF → CCO.FOC/N=C\Br: -72, 268
- N/N=C(/CF)CCO → CCO.N=N[C]CF: 238, 379